[1,3] shift of a group, calculated (electronic energies, gas phase; closed-shell steps only; machine-learned potential)

(barrier, reaction energy; kcal/mol)
C1=N[C@@H]2C[C@H]1O2 → C1=N[C@@H]2O[C@@H]2C1: 35.9 ± 0.5, -19.3 ± 0.4
CC12CCC(=C1O)NC2 → CC1=C(O)C2(CC2)NC1: 31.2 ± 2.1, -50.6 ± 2.1
N#CC(=S)O/N=C/N → N#CC(=O)S/N=C/N: 37.1 ± 2.1, -34.1 ± 0.6
C=N[C@@]1(C)[C@@H]2CNN1[C@H]2N → CC1=NCN2NC[C@@H]1[C@@H]2N: 31.4 ± 2.1, -36.7 ± 0.7
C[BH2-]O/C(CC(C)=O)=[S+]\C → BOC(C)(CC(C)=O)SC: 35.3 ± 0.7, -20.3 ± 0.7
C1=N[C@@H]2C[C@H]1O2 → C1=CN2CC2O1: 35.6 ± 2.1, -4.1 ± 0.4
C/C=C1\C=CCCO1 → CC1CCC=CC1=O: 81.7 ± 2.0, -21.5 ± 0.3
CC(C)C#CBr → CC=C=C(C)Br: 81.8 ± 2.0, -8.5 ± 0.4
CC=C=C(Br)OC → COC#CC(C)Br: 43.3 ± 0.5, 6.1 ± 0.5
C=CC(O)SSC → CSS/C=C/CO: 67.6 ± 0.5, 2.8 ± 0.5
OC1=C(Cl)NC1F → OC1=CNC1(F)Cl: 66.5 ± 0.5, -0.1 ± 0.5
O=c1cco[nH]1 → O=CC1NC1=O: 48.9 ± 2.0, 2.9 ± 0.5
C=C1OCC1F → O=C1CCC1F: 50.0 ± 2.0, -17.3 ± 0.4
C=C(NCO)SC → CCC(=S)NCO: 71.5 ± 2.1, -21.1 ± 0.5
CN1CN(F)C(N)=CN1 → CN1CN=C(N)C(F)N1: 12.0 ± 0.7, -57.0 ± 0.6
S=NC#CO[C@@H]1C2=C[C@@H]21 → N#CC(=S)O[C@@H]1C2=C[C@@H]21: 42.9 ± 0.6, -68.6 ± 0.7